Computed reactant, transition state and product (electronic energies, gas phase; ±0.4 kcal/mol)

Br[C@H]1O[C@]12CO2 → O=CC1(Br)CO1

Start (Å)
Br 1.126 -2.530 -0.571
C 0.625 -0.729 -0.905
O -0.768 -0.483 -1.178
C -0.228 -0.043 0.027
C -0.476 1.075 0.895
O -0.692 -0.336 1.276
H 1.326 -0.231 -1.558
H -1.390 1.638 0.769
H 0.339 1.557 1.416

Saddle point (Å), 30.1 kcal/mol above the start
Br 1.224 -2.416 -0.379
C 0.165 -0.632 -1.143
O -1.007 -0.737 -1.586
C -0.028 -0.024 0.185
C -0.243 1.116 1.042
O -0.721 -0.318 1.207
H 1.003 -0.263 -1.731
H -1.048 1.800 0.820
H 0.518 1.391 1.755

Product (Å), -24.7 kcal/mol from the start
Br 1.873 -1.349 0.186
C -0.229 -0.145 -1.349
O -1.245 0.450 -1.583
C 0.225 -0.378 0.075
C -0.148 0.559 1.133
O -0.771 -0.725 0.986
H 0.428 -0.542 -2.137
H -0.782 1.397 0.878
H 0.513 0.650 1.984

Changing bonds at start, saddle and product (Å; atoms numbered as listed): Br1–C2 1.90, 2.21, 2.87; O3–C4 1.39, 2.15, 2.37; Br1–C4 2.89, 2.76, 1.92